Computed reactions, easiest found (electronic energies, gas phase; reactants and products apart; ±0.6 kcal/mol)

reaction, barrier, reaction energy (kcal/mol)
CC(=O)O.CC(C)C=N>>CC(=O)OC(N)C(C)C,18,-15
CC(=O)O.CC(C)C=N>>CC(=O)/N=C/C(C)C.O,44,5
CC(=O)O.CC(C)C=N>>CC(=O)C(=N)C(C)C.O,76,8